Isomers, calculated energies in kcal/mol (electronic energies, gas phase; best shapes found; ±0.8 kcal/mol)

CC[Si](C)(C)OCOCC#N  0.0
C[Si](C)(C)C/N=C1/COCO1  24.0
C[Si](C)(C)COCOCC#N  35.2
C[Si](C)(C)COC1N[C]CO1  59.6
C[Si](C)(C)C1N[C]COCO1  69.4

C=C(C)C(C)(CC)CNCO  0.0
CC[C@@]1(C)CCN(O)C[C@@H]1C  11.5
C=C(C)C(C)(CC)CCNO  31.4

C=CC(C=O)Cc1ccccc1  0.0
C=C1[C@@H]2C=CCC=C2C[C@H]1C=O  17.3
O=C[C@@H]1CC2=C[C@H]3C=C[C@@H]2[C@@H]1C3  28.4
O=C[C@@H]1C=C[C@@H]2C=CCC(=C2)C1  48.8
O=C[C@@H]1CC2=C[C@@H]3C=C[C@H]2C[C@@H]31  58.7

C[Si](C)(C)COCOCCN  0.0
COCOC(CN)[Si](C)(C)C  2.9
[CH2-][O+](COCCN)[Si](C)(C)C  55.2